Computed reactions and their energies (electronic energies, gas phase; reactants and products apart; closed-shell steps only; ±3 kJ/mol)

CS/C=C(\C)C1CC1
  C=CC/C(C)=C/SC   reaction energy -22 kJ/mol
  C.C=C(C=S)C1CC1   reaction energy +68 kJ/mol  (loss of methane)
  C=C(C)/C(C)=C/SC   reaction energy -49 kJ/mol

* * *

C#[N+][O-].C=C/C=C\N(C)C
  CN(C)/C=C\C1CC=NO1   reaction energy -181 kJ/mol  ([3+2] cycloaddition)
  C#N.C=C[C@@H]1O[C@@H]1N(C)C   reaction energy -157 kJ/mol

* * *

C=C=NC1=C=CCCP1
  C=C1N=C2PCCC=C12   reaction energy -129 kJ/mol  (ring closure (ring of 4))
  C#C/N=C1\C=CCCP1   reaction energy -109 kJ/mol  ([1,5] hydrogen shift)
  C=C/N=C1/C2=CCCP21   reaction energy -22 kJ/mol
  C#CC(=P)N=C=C.C=C   reaction energy +122 kJ/mol  (retro-[4+2] cycloaddition)
  C=C/N=C1/PCC2C=C12   reaction energy +15 kJ/mol
  C=C=NC1=C2CCCP21   reaction energy -24 kJ/mol

* * *

C=C/C(C)=N\CSCCl
  C/C=C(C)\N=C\SCCl   reaction energy -3 kJ/mol  ([1,5] hydrogen shift)
  C=CC(C)N=C.S=CCl   reaction energy +115 kJ/mol
  C=N/C(C)=C/CSCCl   reaction energy +2 kJ/mol  ([1,5] shift of a group)
  C=CC(=C)NCSCCl   reaction energy +14 kJ/mol  ([1,3] hydrogen shift)

* * *

C#CN1NC1C.C=C(C)CSC
  CSC[C@@]1(C)CC=C=N[C@H](C)N1   reaction energy -274 kJ/mol
  C=C(C/C(C)=C/SC)N1NC1C   reaction energy -193 kJ/mol  (addition)

* * *

C=C/C=C/C(N)=O.C=P
  NC(=O)C1C=CCCP1   reaction energy -182 kJ/mol  ([4+2] cycloaddition)
  NC(=O)C1C=CCPC1   reaction energy -179 kJ/mol  ([4+2] cycloaddition)
  CPCC=C=CC(N)=O   reaction energy -63 kJ/mol  (addition)
  C=PC(/C=C\C)C(N)=O   reaction energy -99 kJ/mol  (addition)
  C=C/C=C/C(=N)OPC   reaction energy -95 kJ/mol  (addition)
  C=C=CC(PC)C(N)=O   reaction energy -51 kJ/mol  (addition)